Easiest reactions found, calculated (gas phase, electronic energies; reactants and products apart; machine-learned potential)

Start: C=C=CNC(C)=O.F

| product | reaction energy (kcal/mol) | barrier (kcal/mol) | kind |
|---|---|---|---|
| C=C/C=N/C(C)=O.F | -9.6 ± 0.6 | 19.3 ± 0.6 |  |
| C=CC(F)NC(C)=O | -27.2 ± 0.6 | 35.6 ± 0.6 | addition |
| CC(=O)N/C=C(/C)F | -30.8 ± 0.6 | 39.0 ± 0.6 | addition |
| CC(=O)N/C=C\CF | -26.5 ± 0.6 | 51.3 ± 0.6 | addition |
| C=C(F)CNC(C)=O | -25.5 ± 0.6 | 53.3 ± 0.6 | addition |

Start: C=C=CC#N.F

| product | reaction energy (kcal/mol) | barrier (kcal/mol) | kind |
|---|---|---|---|
| C=C(F)CC#N | -26.0 ± 0.4 | 48.3 ± 0.4 | addition |
| C/C(F)=C/C#N | -30.0 ± 0.4 | 51.0 ± 0.4 | addition |
| N#C/C=C\CF | -23.3 ± 0.4 | 52.6 ± 0.4 | addition |
| N#C/C=C/CF | -24.2 ± 0.4 | 53.6 ± 0.4 | addition |
| C=C(F)C=C=N | -3.5 ± 0.4 | 56.8 ± 0.5 | addition |

Start: C=C=CC1CO1.F

| product | reaction energy (kcal/mol) | barrier (kcal/mol) | kind |
|---|---|---|---|
| C/C(F)=C\C1CO1 | -27.7 ± 0.5 | 47.2 ± 0.5 | addition |
| C=C(F)CC1CO1 | -26.2 ± 0.5 | 48.1 ± 0.5 | addition |
| C=C[C@@H](F)[C@@H]1CO1 | -22.6 ± 0.5 | 51.7 ± 0.5 | addition |

Start: C=C=CC(=O)O.F

| product | reaction energy (kcal/mol) | barrier (kcal/mol) | kind |
|---|---|---|---|
| C=C(F)C=C(O)O | -7.1 ± 0.5 | 21.9 ± 0.5 | addition |
| C=C=CC(O)(O)F | 4.4 ± 0.5 | 34.6 ± 0.5 | addition |
| C=C=CC(=O)F.O | 5.9 ± 0.5 | 42.9 ± 0.5 |  |
| C=C(F)CC(=O)O | -24.1 ± 0.5 | 46.6 ± 0.5 | addition |
| C/C(F)=C\C(=O)O | -27.1 ± 0.5 | 49.0 ± 0.5 | addition |

Start: C=C=CP(C)C.F

| product | reaction energy (kcal/mol) | barrier (kcal/mol) | kind |
|---|---|---|---|
| C/C(F)=C/P(C)C | -26.5 ± 0.5 | 44.0 ± 0.5 | addition |
| C=CC(F)P(C)C | -20.1 ± 0.5 | 44.4 ± 0.5 | addition |
| C/C(F)=C\P(C)C | -28.0 ± 0.5 | 45.2 ± 0.5 | addition |
| C=C(F)CP(C)C | -25.2 ± 0.5 | 47.8 ± 0.5 | addition |
| CP(C)/C=C\CF | -19.7 ± 0.5 | 54.1 ± 0.5 | addition |
| CP(C)/C=C/CF | -20.4 ± 0.5 | 54.8 ± 0.5 | addition |
| C=C=C.CP(C)F | -10.3 ± 0.5 | 58.3 ± 0.5 |  |
| C.C=C=CP(C)F | -14.4 ± 0.5 | 62.5 ± 0.5 |  |

Start: C=C=CCc1ccccc1.F

| product | reaction energy (kcal/mol) | barrier (kcal/mol) | kind |
|---|---|---|---|
| C/C(F)=C/Cc1ccccc1 | -28.9 ± 0.8 | 42.8 ± 0.8 | addition |
| C=CC(F)Cc1ccccc1 | -24.9 ± 0.8 | 47.7 ± 0.8 | addition |
| C=C(F)CCc1ccccc1 | -27.4 ± 0.8 | 48.6 ± 0.8 | addition |
| C=C=CCC1=CC=CC(F)C1 | 19.4 ± 0.8 | 61.0 ± 0.8 | addition |
| C=C=CCC1=CC(F)CC=C1 | 20.2 ± 0.8 | 61.5 ± 0.8 | addition |
| C=C=CCC1=CC=CCC1F | 20.0 ± 0.8 | 62.6 ± 0.8 | addition |

Start: C=C=CBr.F

| product | reaction energy (kcal/mol) | barrier (kcal/mol) | kind |
|---|---|---|---|
| C/C(F)=C\Br | -27.9 ± 0.3 | 48.3 ± 0.4 | addition |
| C=C(F)CBr | -28.0 ± 0.3 | 49.6 ± 0.4 | addition |
| C/C(F)=C/Br | -28.3 ± 0.3 | 50.2 ± 0.4 | addition |
| FC/C=C\Br | -23.5 ± 0.3 | 50.9 ± 0.4 | addition |
| FC/C=C/Br | -23.5 ± 0.4 | 52.8 ± 0.3 | addition |
| C=CC(F)Br | -25.2 ± 0.3 | 53.3 ± 0.4 | addition |

Start: C=C=C[SiH3].F

| product | reaction energy (kcal/mol) | barrier (kcal/mol) | kind |
|---|---|---|---|
| C#CC.F[SiH3] | -29.2 ± 0.4 | 29.5 ± 0.5 |  |
| C=C=C[SiH2]F.[H][H] | -27.4 ± 0.3 | 33.4 ± 0.4 |  |
| C=C=C.F[SiH3] | -27.8 ± 0.3 | 34.2 ± 0.4 |  |
| C/C(F)=C/[SiH3] | -27.3 ± 0.4 | 44.8 ± 0.4 | addition |
| C=C(F)C[SiH3] | -24.0 ± 0.3 | 45.6 ± 0.4 | addition |
| C=CC(F)[SiH3] | -14.6 ± 0.4 | 54.2 ± 0.4 | addition |
| FC/C=C\[SiH3] | -18.1 ± 0.4 | 55.8 ± 0.3 | addition |